Calculated relative energies of isomers, kcal/mol (gas phase, electronic energies; best shapes found; machine-learned potential, ±0.6 kcal/mol)

C=CC(C=O)SN=C  0.0
C=C[C@H]1S[C@H]1ON=C  28.5
C=C[C@H]1SN2C[C@@H]1O2  40.6
C/C=C\SN1C=CO1  53.0

ClC/C=C1/CCCO1  0.0
ClCCC1=CCCO1  0.5
OCC/C=C\C=C\Cl  13.0
OCCC=C=CCCl  28.1